Lowest calculated barriers found (electronic energies, gas phase; relative to separate molecules; ±0.03 eV)

Reactant: C=CO.C[Si](C)(C)CC(=O)Cl
Product: C[Si](C)(C)CC(O)(Cl)CC=O
Barrier: 0.92 eV
Reaction energy: -0.60 eV

Reactant: C=CO.C[Si](C)(C)CC(=O)Cl
Product: CC(O)O/C(Cl)=C\[Si](C)(C)C
Barrier: 1.55 eV
Reaction energy: -0.09 eV

Reactant: C=CO.C[Si](C)(C)CC(=O)Cl
Product: C[Si](C)(C)/C=C(/Cl)OCCO
Barrier: 2.25 eV
Reaction energy: 0.36 eV